Computed reactions and their energies (gas phase, no zero-point energy; relative to separate molecules; ±0.9 kcal/mol)

CS[C:1](ON)=[NH:2].N(=[O:3])[CH:4]1NOO1>>CS[C:1](ON)([NH2:2])[O:3]/N=[C:4]1\NOO1
broken C4-H5; formed C1-O3, N2-H5
ΔE -33 kcal/mol